Computed reactions and their energies (gas phase, electronic energies; products apart; machine-learned potential, ±0.05 eV)

reactant: C[O:3][C:1](C[SiH3])(c1ccc(C(F)(F)F)cc1)[OH:2]
product: C[OH:3].FC(F)(F)c1ccc([C:1](C[SiH3])=[O:2])cc1
bonds: broken C1–O3, O2–H4; formed O3–H4
reaction energy: 0.41 eV

reactant: COC(O)(C[SiH3:3])c1c[cH:2]c(C(F)(F)F)c[cH:1]1
product: CO[C@]1(O)C[SiH2:3][C@@H:1]2C=C(C(F)(F)F)[CH2:2]C=C12
bonds: broken Si3–H4; formed C1–Si3, C2–H4
reaction energy: 0.41 eV